Easiest reactions found, calculated (electronic energies, gas phase; products apart)

product, barrier, reaction energy (eV)

**C=C(OCC)C(C)(N)F**
C=C(OCC)C(C)=N.F	1.81 ± 0.03	0.54 ± 0.03
C=C.CC(=O)C(C)(N)F	2.04 ± 0.03	0.28 ± 0.03
CCO[C@@]1(C)N[C@]1(C)F	2.73 ± 0.03	0.55 ± 0.03
C#CC(C)(N)F.CCO	3.52 ± 0.03	1.55 ± 0.03
C=COCC.CC(=N)F	4.41 ± 0.03	0.71 ± 0.03
**CC1CNCC=C1N**
C=C/C(N)=C/C.C=N	2.32 ± 0.02	1.48 ± 0.02
CC1CNCCC1=N	2.88 ± 0.02	-0.18 ± 0.02
CC1=C(N)[CH-]C[NH2+]C1	2.88 ± 0.02	2.26 ± 0.02
C[C@@H]1CN2CC[C@@]12N	3.32 ± 0.02	1.28 ± 0.02
C=NCC/C(N)=C/C	3.41 ± 0.09	0.62 ± 0.02
C=NCC(C)C(=C)N	3.54 ± 0.09	0.64 ± 0.02
C=NC/C=C(/N)CC	4.69 ± 0.02	0.77 ± 0.02